Calculated relative energies of isomers, eV (gas phase, no zero-point energy; best shapes found)

| isomer | energy |
|---|---|
| C[Se]C1CCc2ccsc21 | 0.00 |
| C=CC([Se]C)c1cccs1 | 0.65 ± 0.03 |
| C=C[C@@H]1[Se]C[C@H]2C=CS[C@@H]21 | 0.88 ± 0.03 |
| C=CC1C=C/C(=C/[Se]C)S1 | 1.27 ± 0.03 |
| C[Se][C@@H]1C=C[C@@]12C=CCS2 | 1.81 ± 0.03 |
| C[Se][C@@H]1[C@H]2C[C@@H]3C=C[C@@]21S3 | 2.93 ± 0.03 |

---

| isomer | energy |
|---|---|
| C[C@@H]1S[C@@H]1C=C=S | 0.00 |
| CC(S)C1=CC1=S | 0.81 ± 0.02 |
| C/C=C1C=C/1SS | 1.39 ± 0.02 |
| SC1=C[C@@]12C[C@H]2S | 2.04 ± 0.02 |

---

| isomer | energy |
|---|---|
| C/C(O)=C/C=N/O | 0.00 |
| CC(=O)C1CN1O | 1.02 ± 0.02 |
| C/C(O)=C/CN=O | 1.02 ± 0.02 |
| C=C(O)C1CN1O | 1.44 ± 0.02 |
| C[C@@]1(O)ON2C[C@@H]21 | 1.51 ± 0.02 |
| C/C(O)=C1/CN1O | 1.95 ± 0.02 |

---

| isomer | energy |
|---|---|
| CC(=O)C(N)N(C)N | 0.00 |
| CNNC(C)(O)C=N | 0.42 ± 0.02 |
| C=C(O)C(N)N(C)N | 0.45 ± 0.02 |
| CN1N[C@@](C)(O)[C@H]1N | 0.45 ± 0.02 |
| C[N-]NC(C)(O)C=[NH2+] | 2.34 ± 0.09 |

---

| isomer | energy |
|---|---|
| CC1C[Se]C1 | 0.00 |
| C=CC[Se]C | 0.20 ± 0.02 |
| C=CCC[SeH] | 0.26 ± 0.02 |

---

| isomer | energy |
|---|---|
| CPC(=O)N(C)C | 0.00 |
| C/N=C(/OC)PC | 0.81 ± 0.02 |
| CN(C)C1OP1C | 0.90 ± 0.02 |
| C/P=C(/O)N(C)C | 0.93 ± 0.02 |
| C/P=C(\[O-])[NH+](C)C | 1.07 ± 0.02 |
| COC(=P)N(C)C | 1.31 ± 0.02 |

---

| isomer | energy |
|---|---|
| CC1CC/C(=N/C=S)N1 | 0.00 |
| CC1NC2(CC2)N=CS1 | 1.08 ± 0.03 |
| C/C=N/C1(NC=S)CC1 | 1.38 ± 0.03 |
| C/C=N\C1(NC=S)CC1 | 1.62 ± 0.03 |
| C/C=N/C1(/N=C\S)CC1 | 1.91 ± 0.03 |
| C/C=[NH+]/C1(/N=C\[S-])CC1 | 2.33 ± 0.03 |
| C/C=[NH+]\C1(/N=C\[S-])CC1 | 2.42 ± 0.03 |

---

| isomer | energy |
|---|---|
| CN(C=N)P(C)CC(C)(C)S | 0.00 |
| CN1C(N)SC(C)(C)CP1C | 0.02 ± 0.03 |
| CN1[C@@H](N)C[C@](C)(S)CP1C | 0.02 ± 0.03 |
| C[NH+](C=N)P(C)CC(C)(C)[S-] | 1.99 ± 0.03 |

---

| isomer | energy |
|---|---|
| C[C@@](F)(Br)[C@@](O)(CC#N)ON | 0.00 |
| C[C@@](F)(Br)[C@](O)(ON)[C@@H]1C=N1 | 1.85 ± 0.03 |
| C[C@@](F)(Br)[C@@]1(ON)O[C@@H]2N[C@@H]21 | 2.15 ± 0.03 |

---

| isomer | energy |
|---|---|
| C=CCC/C(=[NH+]/O)c1ccccc1 | 0.00 |
| C=CCC/C(=N/[OH2+])c1ccccc1 | 1.15 ± 0.04 |
| [OH2+]N1C[C@@H]2CCC1=C1C=CC=C[C@H]12 | 3.37 ± 0.05 |